Loss of ethylene, calculated reaction energy (electronic energies, gas phase; products apart; closed-shell steps only; machine-learned potential, ±0.5 kcal/mol)

(reaction energy; kcal/mol)
C#CC(C)(OCC)C(C)C>>C#CC(C)(O)C(C)C.C=C  17.5
CCC(=O)/N=C(\C)OC>>C=C.COC(C)N=C=O  30.0
CCNC(C)=C=C(C)C>>C=C.CC(=N)C=C(C)C  4.5
CCN(CC)CS>>C=C.CCNCS  19.9
C=COCCP>>C=C.O=CCP  8.3
C=COCCP>>C=C.C=COP  14.2